Calculated barriers (gas phase, electronic energies; relative to separate molecules; closed-shell steps only)

{"reactant": "NOC/C=N/S", "reactions_kj_mol": [{"product": "C=CNS.N=O", "barrier": 199, "error": 2}, {"product": "[NH-]OC/C=[NH+]/S", "barrier": 221, "error": 9, "type": "[1,5] hydrogen shift"}, {"product": "N.O=C/C=N/S", "barrier": 262, "error": 2, "type": "loss of ammonia"}]}

---

{"reactant": "C1=CP2CN2C1.C=CCS", "reactions_kj_mol": [{"product": "S/C=C/CC1CN2CP2C1", "barrier": 145, "error": 3, "type": "addition"}, {"product": "S/C=C\\CC1CN2CP2C1", "barrier": 147, "error": 3, "type": "addition"}, {"product": "SCCCC1C=CN2CP12", "barrier": 151, "error": 3, "type": "addition"}, {"product": "C[C@@H](CS)[C@@H]1C=CN2CP12", "barrier": 159, "error": 3, "type": "addition"}, {"product": "C=CCSC1CCN2CP12", "barrier": 204, "error": 9, "type": "addition"}, {"product": "C=CCSC1CN2CP2C1", "barrier": 214, "error": 9, "type": "addition"}]}

---

{"reactant": "CCC1CN1C=N", "reactions_kj_mol": [{"product": "C/C=C\\C/N=C\\N", "barrier": 175, "error": 2}, {"product": "C=C(CC)/N=C\\N", "barrier": 221, "error": 9}, {"product": "CCC1CNC=N1", "barrier": 224, "error": 2, "type": "[1,3] shift of a group"}, {"product": "CCC1CN=CN1", "barrier": 232, "error": 9, "type": "[1,3] shift of a group"}, {"product": "CCCCN=C=N", "barrier": 251, "error": 9}, {"product": "C#N.CCC1CN1", "barrier": 264, "error": 2, "type": "loss of hydrogen cyanide"}, {"product": "C/C=C\\CNC=N", "barrier": 276, "error": 2}]}

---

{"reactant": "C/C(C=N)=C(\\C)C(N)F", "reactions_kj_mol": [{"product": "C/C(C=N)=C(\\C)C=N.F", "barrier": 174, "error": 3, "type": "loss of hydrogen fluoride"}]}

---

{"reactant": "N=CCC(CN)CO", "reactions_kj_mol": [{"product": "N[C@@H]1C[C@H](CO)CN1", "barrier": 207, "error": 2}, {"product": "C=CN.N/C=C/CO", "barrier": 267, "error": 2}, {"product": "CC(CO)CNC=N", "barrier": 356, "error": 2}, {"product": "CC(CN)COC=N", "barrier": 412, "error": 2}, {"product": "C=O.N=CCCCN", "barrier": 414, "error": 2, "type": "loss of formaldehyde"}, {"product": "C#N.CC(CN)CO", "barrier": 439, "error": 3, "type": "loss of hydrogen cyanide"}, {"product": "C=N.N=CCCCO", "barrier": 465, "error": 2}]}

---

{"reactant": "CN(N)C1=NCOC1", "reactions_kj_mol": [{"product": "C=NC(C=O)N(C)N", "barrier": 266, "error": 2}, {"product": "C=NC1=NCOC1.N", "barrier": 289, "error": 2, "type": "loss of ammonia"}]}

---

{"reactant": "C[C@@H]1C=C(P)S[C@@H]1CF", "reactions_kj_mol": [{"product": "CC1C=C([PH-])[SH+]C1CF", "barrier": 269, "error": 3, "type": "[1,3] hydrogen shift"}, {"product": "C[C@@H]1CC(=P)S[C@@H]1CF", "barrier": 282, "error": 3, "type": "[1,3] hydrogen shift"}, {"product": "CC(/C=C(/P)S)/C=C/F", "barrier": 288, "error": 9}, {"product": "C/C(=C/C(P)=S)CCF", "barrier": 308, "error": 3}, {"product": "C[C@@H]1[C@@H]2[C@H](P)S[C@@]21CF", "barrier": 386, "error": 3}]}

---

{"reactant": "C=C(F)[C@@H](C)[C@H](C)F", "reactions_kj_mol": [{"product": "C=C(F)/C(C)=C/C.F", "barrier": 256, "error": 2, "type": "loss of hydrogen fluoride"}, {"product": "C=CC(C)C(=C)F.F", "barrier": 257, "error": 2, "type": "loss of hydrogen fluoride"}, {"product": "C/C=C(/C)F.C=CF", "barrier": 263, "error": 2}, {"product": "C/C=C(\\C)F.C=CF", "barrier": 275, "error": 2}, {"product": "C=C=C(C)C(C)F.F", "barrier": 308, "error": 2, "type": "loss of hydrogen fluoride"}, {"product": "C#C[C@@H](C)[C@H](C)F.F", "barrier": 329, "error": 2, "type": "loss of hydrogen fluoride"}, {"product": "C[C@H]1[C@@H](F)C[C@]1(C)F", "barrier": 429, "error": 2}]}

---

{"reactant": "CC=C=NC(O)[SiH3]", "reactions_kj_mol": [{"product": "CCC#N.O=C[SiH3]", "barrier": 97, "error": 2}, {"product": "CCC#N.OC=[SiH2]", "barrier": 186, "error": 2}, {"product": "CC=C=N.O=C[SiH3]", "barrier": 216, "error": 2}, {"product": "CC=C=NC1O[SiH2]1.[H][H]", "barrier": 282, "error": 2, "type": "loss of hydrogen"}]}

---

{"reactant": "CC(C)N(CN)C(=O)CN", "reactions_kj_mol": [{"product": "C=N.CC(C)/N=C(/O)CN", "barrier": 177, "error": 3}, {"product": "C=NC(C)C.NCC(N)=O", "barrier": 261, "error": 3}, {"product": "C=N.CC(C)NC(=O)CN", "barrier": 276, "error": 3}, {"product": "CC(C)[NH+](CN)C1([O-])CN1", "barrier": 291, "error": 3}, {"product": "CC(C)/N=C/N.NCC=O", "barrier": 306, "error": 3}]}

---

{"reactant": "CC(=O)P(C)O", "reactions_kj_mol": [{"product": "CC(C)(O)P=O", "barrier": 141, "error": 2}, {"product": "CP1OC1(C)O", "barrier": 195, "error": 2}, {"product": "C=PC(C)=O.O", "barrier": 260, "error": 2, "type": "loss of water"}, {"product": "C=C(O)P(C)O", "barrier": 290, "error": 2, "type": "[1,3] hydrogen shift"}, {"product": "C.CC(=O)P=O", "barrier": 310, "error": 2, "type": "loss of methane"}]}

---

{"reactant": "C#CC(F)(CBr)OC(C)(C)C", "reactions_kj_mol": [{"product": "C#C/C(=C/Br)OC(C)(C)C.F", "barrier": 215, "error": 3, "type": "loss of hydrogen fluoride"}, {"product": "CC(C)(C)OC(=C=CF)CBr", "barrier": 236, "error": 3, "type": "[1,3] shift of a group"}, {"product": "CC(C)(C)OC1(F)C/C1=C\\Br", "barrier": 305, "error": 9}, {"product": "Br.C#CC1(F)CCC(C)(C)O1", "barrier": 324, "error": 3, "type": "loss of hydrogen bromide"}, {"product": "CC(C)(C)OC1=CC1(F)CBr", "barrier": 358, "error": 9}, {"product": "CC(C)=O.CC=C=C(F)CBr", "barrier": 377, "error": 3, "type": "loss of acetone"}, {"product": "C#C.CC(C)(C)O/C(F)=C/Br", "barrier": 383, "error": 3, "type": "loss of acetylene"}]}